Lowest calculated barriers found (gas phase, no zero-point energy; reactants and products apart; closed-shell steps only)

product, reaction energy, barrier (kcal/mol)

**N=C(O)CSS.NC1=CSC1**
N=C1CS[C@H]1[C@](N)(O)CSS	-20.2 ± 0.8	25.1 ± 0.8
NC1(N/C(O)=C\SS)CSC1	-12.5 ± 0.8	34.0 ± 0.8
NC1=CS[C@H]1[C@@](N)(O)CSS	-15.1 ± 0.8	35.3 ± 0.8


**CC[C@](C)(O)[C@H](O)Cl**
CCC(C)(O)C=O.Cl	10.8 ± 0.6	35.9 ± 0.6
C=C(CC)C(O)Cl.O	17.8 ± 0.6	72.5 ± 0.6
CC/C(C)=C(\O)Cl.O	16.2 ± 0.6	76.0 ± 0.6
CC.CC(=O)C(O)Cl	11.6 ± 0.6	90.8 ± 0.6


**NOOC(O)(CO)OCO**
NOO.O=C(CO)OCO	1.6 ± 0.7	43.8 ± 0.7
NOOC(=O)CO.OCO	5.9 ± 0.7	47.5 ± 0.7
C=O.NOOC(O)(O)CO	18.7 ± 0.7	51.3 ± 0.7


**CC(=O)CC1C=C(CC#N)C1**
C=C(/C=C/CC(C)=O)CC#N	-9.4 ± 0.8	36.8 ± 0.8
CC1=C[C@H]2C[C@H](CC#N)[C@H]2O1	-5.7 ± 0.8	68.1 ± 0.8
CC1=C[C@@H]2C[C@@](CC#N)(C2)O1	-3.8 ± 0.8	76.2 ± 0.8


**CN[C@H]1C(C)=CC[C@H]1N**
C[NH2+][C@H]1C(C)=C[CH-][C@H]1N	54.5 ± 0.6	55.8 ± 0.6
C[NH2+]/C=C(/C)[CH-]CC=N	59.1 ± 0.6	68.5 ± 0.7
C=C[C@@H](C)[C@@H](C=N)NC	15.8 ± 0.6	74.5 ± 0.7
CN1[C@@H]2[C@H](N)CC[C@@]21C	10.9 ± 0.6	76.2 ± 0.6
CN[C@H]1[C@@]2(C)CC[C@@]12N	26.8 ± 0.6	87.8 ± 2.1
C/C=C(/C)C(C=N)NC	13.3 ± 0.6	96.8 ± 0.6
C/C=C/CC(N)/C=N/C	11.4 ± 0.6	98.0 ± 0.7


**C[C@]1(O)CC[C@H](Cl)NN1**
CC1(O)CCC=NN1.Cl	11.2 ± 0.6	24.9 ± 0.6
CC(=O)CCC(Cl)NN	7.5 ± 0.6	46.4 ± 0.6
CC1=NNC(Cl)CC1.O	5.7 ± 0.7	55.8 ± 0.6
CC1(O)CC[C-](Cl)[NH2+]N1	59.7 ± 0.6	84.8 ± 0.6
C.O=C1CCC(Cl)NN1	6.7 ± 0.6	86.6 ± 0.6
CCC(Cl)NNC(C)=O	-3.0 ± 0.6	94.9 ± 0.6


**C=CC(=S)C1CCO1**
C=C/C(S)=C/CC=O	-18.8 ± 0.6	48.1 ± 2.1
C=C[C@H]1S[C@@H]1CC=O	-18.1 ± 0.6	59.1 ± 0.6
C=C.C=CC(=S)C=O	7.2 ± 0.6	63.9 ± 0.6
C1=COC1.CC=C=S	35.1 ± 0.6	71.1 ± 0.6
C=CC(=S)/C=C/CO	-10.4 ± 0.6	90.2 ± 0.6


**C#CC1C=C(CC)C1**
C#C/C=C\C(=C)CC	-10.4 ± 0.3	38.0 ± 0.4
C#C[C@@H]1[C@H]2[C@@H](CC)[C@@H]12	22.1 ± 0.3	81.2 ± 0.3
C#CC(C)C=C=CC	5.4 ± 0.3	104.6 ± 0.3